Calculated reactions, lowest barriers found (gas phase, electronic energies; reactants and products apart; closed-shell steps only)

# C/C(CF)=C(\O)[SiH2]S

| product | reaction energy (eV) | barrier (eV) |
|---|---|---|
| C[C@@H](CF)[C@]1(O)[SiH2]S1 | 0.48 ± 0.02 | 1.89 ± 0.02 |
| C=C(C)C(=O)[SiH2]S.F | 0.26 ± 0.02 | 2.71 ± 0.03 |
| C=C(C)/C(O)=[SiH]/S.F | 1.27 ± 0.02 | 2.77 ± 0.02 |
| C=C(C)/C(O)=[SiH]\S.F | 1.40 ± 0.03 | 2.78 ± 0.02 |
| CC(CF)C(=O)[SiH2]S | -0.10 ± 0.02 | 2.95 ± 0.02 |


# O=C=C1CC=CCN1C(P)Cl

| product | reaction energy (eV) | barrier (eV) |
|---|---|---|
| C=C[C@@H]1C/C(=N/[C@@H](P)Cl)C1=O | 0.34 ± 0.03 | 2.00 ± 0.04 |
| O=CC1=CC=CCN1C(P)Cl | -0.59 ± 0.03 | 2.82 ± 0.03 |
| [O-]/C=C1\CC=CC=[N+]1C(P)Cl | 0.29 ± 0.03 | 2.86 ± 0.03 |
| O=C=C1CC[C@@H]2CN1[C@@H](Cl)P2 | -0.65 ± 0.03 | 3.37 ± 0.03 |
| O=[C-]C1=CC=CC[NH+]1C(P)Cl | 2.57 ± 0.03 | 3.40 ± 0.03 |
| O=C1[C@@H]2[C@H]1C=CCN2[C@@H](P)Cl | 0.79 ± 0.03 | 4.22 ± 0.03 |
| O=C1C2=CC[C@@H]1CN2[C@@H](P)Cl | 2.47 ± 0.03 | 4.51 ± 0.03 |
| O=C1C2=CC[C@@H]1CN2[C@H](P)Cl | 2.45 ± 0.03 | 4.52 ± 0.03 |


# CO/C=C1/CO1.O/N=C(/O)Br

| product | reaction energy (eV) | barrier (eV) |
|---|---|---|
| CO[C@@H]([C@H]1CO1)[C@](O)(Br)N=O | -0.86 ± 0.03 | 1.41 ± 0.03 |


# C=Cc1c(C)coc1N

| product | reaction energy (eV) | barrier (eV) |
|---|---|---|
| C/C=C1\C(=N)OC=C1C | -0.05 ± 0.03 | 1.35 ± 0.03 |
| C=CC1=C(C)COC1=N | -0.03 ± 0.03 | 4.01 ± 0.03 |


# C/C=N\C(=O)CO

| product | reaction energy (eV) | barrier (eV) |
|---|---|---|
| C=C/N=C(\O)CO | 0.32 ± 0.02 | 1.42 ± 0.02 |
| C=O.CCN=C=O | 0.42 ± 0.02 | 2.26 ± 0.02 |
| CC1NC(=O)CO1 | -0.67 ± 0.02 | 2.50 ± 0.02 |
| OCC1=NCCO1 | -0.01 ± 0.02 | 2.88 ± 0.02 |
| C/C=N\C(O)=C/O | 0.70 ± 0.02 | 3.05 ± 0.02 |


# C[SiH](O)CO

| product | reaction energy (eV) | barrier (eV) |
|---|---|---|
| C[Si]1(O)CO1.[H][H] | 0.69 ± 0.02 | 2.48 ± 0.02 |
| C[Si](=O)CO.[H][H] | 1.90 ± 0.02 | 2.73 ± 0.02 |
| C.O[SiH]1CO1 | 0.57 ± 0.02 | 2.76 ± 0.02 |
| CC[SiH](O)O | -1.79 ± 0.02 | 2.79 ± 0.02 |
| C.O=[SiH]CO | 1.82 ± 0.02 | 2.94 ± 0.02 |
| C[Si](C)(O)O | -2.45 ± 0.02 | 3.21 ± 0.02 |
| C=[Si](C)O.O | 1.10 ± 0.02 | 3.30 ± 0.02 |
| C/[Si](O)=C/O.[H][H] | 2.61 ± 0.02 | 3.72 ± 0.02 |